Calculated reactions, lowest barriers found (gas phase, electronic energies; relative to separate molecules; products apart, ions in contact; from a machine-learned potential)

Start: BC.N#CCCF
→ CBN=CCCF: barrier 5.3 ± 0.5 kcal/mol, ΔE -38.0 ± 0.5 kcal/mol
→ CB/N=C\CCF: barrier 6.8 ± 0.5 kcal/mol, ΔE -38.2 ± 0.5 kcal/mol
→ CBC(=N)CCF: barrier 23.1 ± 0.5 kcal/mol, ΔE -14.9 ± 0.5 kcal/mol
→ CBC(C#N)CF.[H][H]: barrier 25.4 ± 0.5 kcal/mol, ΔE 0.9 ± 0.5 kcal/mol
→ CBC(F)CC#N.[H][H]: barrier 25.6 ± 0.5 kcal/mol, ΔE 3.2 ± 0.5 kcal/mol
→ BC(F)CC#N.C: barrier 32.6 ± 0.5 kcal/mol, ΔE 1.4 ± 0.5 kcal/mol
→ B/C(CCF)=N\C: barrier 43.2 ± 0.5 kcal/mol, ΔE 1.7 ± 0.5 kcal/mol
→ CBF.CCC#N: barrier 46.4 ± 0.6 kcal/mol, ΔE -58.6 ± 0.5 kcal/mol
→ BCC(=N)CCF: barrier 82.8 ± 0.5 kcal/mol, ΔE -7.0 ± 0.5 kcal/mol

Start: N#CCC(N)=O.c1ccncc1
→ NC(=O)CC1=N[C@H]2C=C[C@@H]1N=C2: barrier 39.6 ± 0.8 kcal/mol, ΔE 15.8 ± 0.8 kcal/mol

Start: Br.N#CCC1CCC1
→ N=C(Br)CC1CCC1: barrier 31.0 ± 0.6 kcal/mol, ΔE -2.5 ± 0.6 kcal/mol
→ N#CCCCCCBr: barrier 57.0 ± 0.6 kcal/mol, ΔE -24.1 ± 0.6 kcal/mol

Start: C=C(CC(=O)O)C1CO1
→ C=C(C)C1CO1.O=C=O: barrier 41.4 ± 0.4 kcal/mol, ΔE -6.1 ± 0.4 kcal/mol
→ OC12CC(=CCO1)CO2: barrier 64.3 ± 0.5 kcal/mol, ΔE 24.4 ± 0.4 kcal/mol
→ C/C(=C\C=O)CC(=O)O: barrier 66.1 ± 2.0 kcal/mol, ΔE -25.4 ± 0.4 kcal/mol
→ C=C(CC(=O)O)C(C)=O: barrier 66.3 ± 2.1 kcal/mol, ΔE -30.6 ± 0.4 kcal/mol
→ C=C(C=C(O)O)C1CO1: barrier 72.1 ± 0.4 kcal/mol, ΔE 18.9 ± 0.4 kcal/mol
→ O[C@H]1C=C([C@H]2CO2)CO1: barrier 85.6 ± 0.4 kcal/mol, ΔE 19.0 ± 0.4 kcal/mol
→ OC1(O)CC(=C2CO2)C1: barrier 87.5 ± 0.4 kcal/mol, ΔE 38.0 ± 0.4 kcal/mol
→ OC1C/C(=C2/CO2)CO1: barrier 100.6 ± 0.4 kcal/mol, ΔE 27.4 ± 0.4 kcal/mol

Start: N#CCCC(=O)O[O-]
→ N#CCCC1([O-])OO1: barrier 17.1 ± 0.6 kcal/mol, ΔE 4.2 ± 0.6 kcal/mol
→ N#CC/C=C(\[O-])OO: barrier 17.3 ± 0.6 kcal/mol, ΔE 1.2 ± 0.6 kcal/mol
→ O=C1CCOO1.[C-]#N: barrier 65.3 ± 0.6 kcal/mol, ΔE 7.3 ± 0.6 kcal/mol

Start: ClC1CC12C=C2
→ C=CC1(Cl)C=C1: barrier 33.1 ± 0.4 kcal/mol, ΔE -18.6 ± 0.4 kcal/mol
→ Cl[C@H]1C[C@H]2C=C12: barrier 57.2 ± 0.4 kcal/mol, ΔE 17.8 ± 0.4 kcal/mol